Loss of ethanol, calculated (gas phase, no zero-point energy; products apart; closed-shell steps only; machine-learned potential)

reaction energy in kJ/mol
CCOC(C=O)(CC)CN → CC/C(C=O)=C\N.CCO: 7 ± 3
C/C=C1\CC1(C)OCC → C=C1C/C1=C\C.CCO: 108 ± 2
CC#CCC(N)(O)OCC → CC#CCC(N)=O.CCO: -8 ± 3
CCOC1(O)ONCOP1C → CCO.CP1OCNOC1=O: 24 ± 3
C/C=C1\CC1(C)OCC → C=CC1=C(C)C1.CCO: 108 ± 2